Calculated barriers (electronic energies, gas phase; closed-shell steps only; machine-learned potential)

Start: CNC(C)CC(O)O
  CNC(C)CC=O.O   barrier 48.6 ± 0.6 kcal/mol
  CNC(C)/C=C\O.O   barrier 72.5 ± 0.6 kcal/mol
  CNC(C)CC(=O)O.[H][H]   barrier 80.2 ± 0.6 kcal/mol
  CNC(C)C.O=CO   barrier 83.8 ± 0.6 kcal/mol
  C/N=C(/C)CC(O)O.[H][H]   barrier 104.6 ± 0.6 kcal/mol

---

Start: N/C=N\C(Cl)CCS
  N[C@H]1N[C@H](Cl)CCS1   barrier 32.1 ± 0.6 kcal/mol
  C=CS.NC/N=C\Cl   barrier 71.8 ± 0.6 kcal/mol
  CCS.N=C/N=C/Cl   barrier 72.2 ± 0.6 kcal/mol
  C=CC(Cl)/N=C\N.S   barrier 73.0 ± 0.6 kcal/mol
  CCS.N=C/N=C\Cl   barrier 78.4 ± 0.6 kcal/mol

---

Start: FC(F)(F)O[C@H]1CC[C@@H](Br)C1
  Br.FC(F)(F)OC1C=CCC1   barrier 52.2 ± 0.8 kcal/mol
  Br.FC(F)(F)OC1CC=CC1   barrier 56.0 ± 0.8 kcal/mol
  BrC1CC=CC1.OC(F)(F)F   barrier 61.6 ± 0.8 kcal/mol

---

Start: C[C@H](CN)[C@@](C)(C#N)CCl
  C[C@@H]1CNC(=N)[C@@]1(C)CCl   barrier 64.1 ± 0.7 kcal/mol
  C=C(C)C(C)(C#N)CCl.N   barrier 71.3 ± 0.7 kcal/mol
  C[C@H](CN)[C@](C)(Cl)CC#N   barrier 74.6 ± 0.7 kcal/mol
  C[C@@H]1[C@@H](N)N[C][C@@]1(C)CCl   barrier 88.2 ± 0.7 kcal/mol
  C[C@@H]1CNN[C][C@@]1(C)CCl   barrier 91.5 ± 0.7 kcal/mol
  C=N.CCC(C)(C#N)CCl   barrier 108.0 ± 0.7 kcal/mol

---

Start: CC(C)C(CN)CSSCN
  C=N.CC(C)C(CN)CSS   barrier 46.3 ± 0.8 kcal/mol
  C=[NH2+].CC(C)C(CN)CS[S-]   barrier 47.4 ± 0.8 kcal/mol
  CCC.N/C=C/CSSCN   barrier 88.2 ± 2.2 kcal/mol

---

Start: COC[C@H]1CC[C@H](CO)C1
  C=O.COCC1CCCC1   barrier 92.5 ± 0.4 kcal/mol